Ring opening, calculated barrier and reaction energy (electronic energies, gas phase; closed-shell steps only)

(barrier, reaction energy; kcal/mol)
C/N=C/CC(=N)N1NN1 → C/N=C/CC(=N)[N-][NH+]=N: 40.7 ± 0.6, -29.6 ± 0.6
CC1C(=C=O)C=C1O → C/C=C(\O)C=C=C=O: 34.0 ± 0.4, -6.2 ± 0.3
C/C=C1/NC=C(C)C2N=C12 → C/C=C1\[C]N=CC(C)=CN1: 36.6 ± 2.1, 9.3 ± 0.7
NOC1=CP(Cl)C1 → C=C(/C=P/Cl)ON: 22.6 ± 0.5, 6.4 ± 0.5
CC1=CC(C(=S)ON)=NOC1 → C=C(C)/C=C(\N=O)C(=S)ON: 34.2 ± 0.8, 25.9 ± 0.8
CC1=C(NN)C1 → C=C(C)[C]NN: 50.8 ± 2.1, -3.4 ± 0.4
C#C[C@]1(CF)N[C@H]1O → C#C[C-](CF)/[NH+]=C\O: 46.4 ± 0.6, 11.9 ± 0.6
C=C(Cl)CC1C=NC1 → C=N/C=C/CC(=C)Cl: 34.6 ± 0.6, -6.0 ± 0.6
COC1=C(C)PC1 → C=C(OC)C(C)=P: 28.3 ± 0.5, 4.6 ± 0.5
ClC1=COCC=C1 → C=C/C=C(/Cl)C=O: 23.6 ± 0.5, 0.3 ± 0.5